Isomers, calculated energies in kcal/mol (gas phase, no zero-point energy; best shapes found)

isomer,energy
CC1=[O+]C(=O)CO1,0.0
Cc1occ(O)[o+]1,10.8 ± 0.3
C=C1OCC(O)=[O+]1,25.4 ± 0.3
C=C(O)OCC#[O+],44.2 ± 0.3

isomer,energy
COC(Cl)CCC#N,0.0
CCC(Cl)(C#N)OC,6.3 ± 0.6
COC1(Cl)CCC1=N,23.3 ± 0.6
COC1(Cl)CC=C1N,26.3 ± 0.6

isomer,energy
CC1COCCN1CS,0.0
CCN(CS)C(C)C=O,4.6 ± 0.6
SCN1CCCOCC1,7.0 ± 0.6
C=C(C)N(CS)CCO,8.2 ± 0.7
CC1COCC[NH+]1C[S-],17.9 ± 0.6
CC1CO[CH-]C[NH+]1CS,73.4 ± 0.6
CC1[CH-][OH+]CCN1CS,83.8 ± 0.6

isomer,energy
Cc1c[nH]nc1S,0.0
CC1C=NN=C1S,20.5 ± 0.5
CC1=C(S)N=NC1,24.3 ± 0.5
C=C1CNN=C1S,26.2 ± 0.5